[1,2] shift of a group: 12 computed examples (gas phase, no zero-point energy; closed-shell steps only; from a machine-learned potential)

(barrier, reaction energy; kJ/mol)
CC(C)=NP(C)BCF | C[BH-](CF)P=[N+]=C(C)C | 60 ± 3 | 36 ± 3
B[C@@]1(C)NS[C@H]1Br | CC1=[NH+]SC(Br)[BH2-]1 | 81 ± 2 | -116 ± 2
CBC(=O)C(C)(C)OS | C[BH-](C#[O+])C(C)(C)OS | 81 ± 3 | -43 ± 3
C=C1C=C(O)[BH-]1[S+](O)CC | C=C1[BH-]=S(=[OH+])(CC)C(O)=C1 | 114 ± 3 | 91 ± 3
CCCB(N)/C(O)=N/C | CCCB(N)N(C)[C]O | 133 ± 3 | 43 ± 3
CN1SN1Cl | CN1N=S1Cl | 151 ± 8 | -10 ± 2
C=CC(NC)SS | C=CC(NC)[SH]=S | 166 ± 2 | 77 ± 2
CS(=O)COC=C1C=CC(=[NH2+])C=C1 | C=S(C)(=O)OC=C1C=CC(=[NH2+])C=C1 | 189 ± 4 | 117 ± 4
FC#CC1(Br)NN1 | F[C]C(Br)=C1NN1 | 241 ± 3 | 92 ± 2
F[C@@H]1CNO[C@@H](P)NC1 | [O-][NH+]1CC(F)CNC1P | 254 ± 3 | 56 ± 3
[O-][N+]#CC(F)F | O=N/C(F)=C/F | 330 ± 2 | 45 ± 2
C=C(S)SC | C=[C-][SH+]SC | 360 ± 9 | 246 ± 2